Lowest calculated barriers found (electronic energies, gas phase; products apart; closed-shell steps only; ±0.02 eV)

{
 "reactant": "C/N=C/N(C)C",
 "reactions_ev": [
  {
   "product": "CNC.[C-]#[N+]C",
   "barrier": 3.56,
   "reaction_energy": 1.24,
   "type": "loss of dimethylamine"
  },
  {
   "product": "C=NCN(C)C",
   "barrier": 3.61,
   "reaction_energy": 0.56,
   "type": "[1,3] hydrogen shift"
  }
 ]
}

{
 "reactant": "C#CC/C=N\\CN",
 "reactions_ev": [
  {
   "product": "C=C1CC1/N=C/N",
   "barrier": 1.9,
   "reaction_energy": -0.36
  },
  {
   "product": "C=NC1C/C1=C\\N",
   "barrier": 2.73,
   "reaction_energy": 0.01
  },
  {
   "product": "C=C=C/C=N\\CN",
   "barrier": 3.21,
   "reaction_energy": -0.26,
   "type": "[1,3] shift of a group"
  }
 ]
}

{
 "reactant": "C=NCN(C)C",
 "reactions_ev": [
  {
   "product": "C=NC.C=NC",
   "barrier": 1.82,
   "reaction_energy": 0.72
  },
  {
   "product": "C/N=C/N(C)C",
   "barrier": 3.05,
   "reaction_energy": -0.56,
   "type": "[1,3] hydrogen shift"
  },
  {
   "product": "[CH]NCN(C)C",
   "barrier": 3.65,
   "reaction_energy": 1.52,
   "type": "[1,2] hydrogen shift"
  },
  {
   "product": "CN1CCNC1",
   "barrier": 3.85,
   "reaction_energy": -0.56
  },
  {
   "product": "C/C=N\\CNC",
   "barrier": 4.24,
   "reaction_energy": -0.32
  }
 ]
}

{
 "reactant": "CCC/N=C\\c1ccccc1",
 "reactions_ev": [
  {
   "product": "CC/C=N/C=C1/C=CC=CC1",
   "barrier": 2.07,
   "reaction_energy": 0.96,
   "type": "hydrogen shift"
  },
  {
   "product": "C=C.C=NCc1ccccc1",
   "barrier": 2.6,
   "reaction_energy": 1.27,
   "type": "loss of ethylene"
  }
 ]
}